Loss of chloride, calculated reaction energy and barrier (gas phase, electronic energies; products in contact; closed-shell steps only; ±0.5 kcal/mol)

(reaction energy, barrier; kcal/mol)
CC([O-])(O)CCl>>CC1(O)CO1.[Cl-]  -13  9
CC([O-])(O)CCl>>CC(=O)CO.[Cl-]  -30  15
CCN1C(=O)CNC1Cl>>CCn1c[nH+]cc1O.[Cl-]  +23  83
CC([O-])(O)CCCl>>CC1(O)CCO1.[Cl-]  -10  14
CC([O-])(O)CCCl>>C=CC(C)(O)O.[Cl-]  -19  47
CC([O-])(O)CCl>>OC1(O)CC1.[Cl-]  -20  49